Easiest reactions found, calculated (electronic energies, gas phase; reactants and products apart; ±0.8 kcal/mol)

From C=C=C1OS1.N=C=CCOS
1. C=CC(=O)SC(C#N)COS; energy change -109.5 kcal/mol, barrier -1.9 kcal/mol
2. C=CC#N.C=CC(=O)SOS; energy change -80.4 kcal/mol, barrier 8.6 kcal/mol
3. C/C(=C1\OS1)C(C#N)COS; energy change -67.3 kcal/mol, barrier 17.2 kcal/mol
4. N=C(/C=C\OS)C/C=C1/OS1; energy change -52.4 kcal/mol, barrier 28.9 kcal/mol


From CN1N=C(C(=O)F)S1.O=NC[SiH3]
1. C=[N+]([O-])C(F)(O[SiH3])C1=NN(C)S1; energy change -30.8 kcal/mol, barrier 14.0 kcal/mol
2. CN1N=C(C=O)S1.O=NC[SiH2]F; energy change -36.0 kcal/mol, barrier 40.2 kcal/mol


From BrCCc1ccccc1.C#N
1. BrCC[C@@]12C=C[C@@H](C=C1)C=N2; energy change +22.7 kcal/mol, barrier 44.4 kcal/mol
2. BrCCC1=C[C@H]2C=C[C@@H]1N=C2; energy change +23.1 kcal/mol, barrier 44.8 kcal/mol
3. BrCCC1=C[C@H]2C=C[C@@H]1C=N2; energy change +23.3 kcal/mol, barrier 45.4 kcal/mol
4. BrCC[C@@]12C=C[C@@H](C=C1)N=C2; energy change +25.3 kcal/mol, barrier 45.8 kcal/mol
5. N=CC1C=CC=C/C1=C\CBr; energy change +21.8 kcal/mol, barrier 50.3 kcal/mol
6. N#CC1C=CCC=C1CCBr; energy change +7.6 kcal/mol, barrier 54.7 kcal/mol
7. N#CC1C=CCC(CCBr)=C1; energy change +7.0 kcal/mol, barrier 55.3 kcal/mol
8. N#CC1(CCBr)C=CCC=C1; energy change +8.8 kcal/mol, barrier 55.5 kcal/mol
9. N#C[C@@H]1C=C[C@@H](CCBr)C=C1; energy change +9.2 kcal/mol, barrier 56.7 kcal/mol